Loss of formaldehyde, calculated reaction energy and barrier (electronic energies, gas phase; products apart; closed-shell steps only)

(reaction energy, barrier; kcal/mol)
C/C=C(CC)/N=N/CCO | C=NN/C(=C/C)CC.C=O | +23.1 ± 0.7 | 35.4 ± 0.7
O=C(CCO)CC(=O)C(F)F | C=C(O)CC(=O)C(F)F.C=O | +31.7 ± 0.8 | 42.2 ± 0.8
C/C=N/C(N)(Cl)OC | C=O.CC/N=C(/N)Cl | +8.9 ± 0.6 | 42.9 ± 0.6
C=C(C)CSN(C)OC | C=C(C)CSNC.C=O | -18.5 ± 0.6 | 44.5 ± 2.1
CO[C@]1(N=O)O[C@@H](Cl)[C@@H]1SC | C=O.CS[C@@H]1/C(=N/O)O[C@H]1Cl | -0.8 ± 0.8 | 44.8 ± 2.1
CON(C(=O)F)C(=O)Cl | C=O.O=C(F)/N=C(/O)Cl | -15.8 ± 0.6 | 50.7 ± 0.6
C/C(ON)=C(\O)OCO | C=O.CC(ON)=C(O)O | +14.8 ± 0.6 | 53.7 ± 0.6
CON(C(=O)F)C(=O)Cl | C=O.O=C(Cl)/N=C(\O)F | -19.5 ± 0.6 | 54.4 ± 0.6
CO[C@]1(Cl)C(C)=CN[C@H]1O | C=O.CC1=C(Cl)C(O)NC1 | +18.6 ± 0.7 | 54.4 ± 0.7
CCC1=NCCC1OC | C=O.CCC1=CCCN1 | +17.5 ± 0.6 | 57.0 ± 0.6
COCC(=O)CC(=O)C#N | C=C(O)CC(=O)C#N.C=O | +17.7 ± 0.7 | 62.6 ± 0.7
COCC(=O)CC(=O)C(N)=O | C=C(O)CC(=O)C(N)=O.C=O | +18.7 ± 0.8 | 62.8 ± 0.8
COCC(=O)CC(N)=O | C=C(O)CC(N)=O.C=O | +16.1 ± 0.6 | 63.5 ± 0.6
C=C(CN)C(=C=O)CO | C=C(C=C=O)CN.C=O | +18.8 ± 0.6 | 65.4 ± 0.7
CC[C@H](CO)[C@](C)(O)Cl | C=O.CCCC(C)(O)Cl | +19.3 ± 0.6 | 95.1 ± 0.7